Calculated reaction energies (electronic energies, gas phase; relative to separate molecules; closed-shell steps only; ±4 kJ/mol)

reactant: C#CC[C:1](O)=[CH2:2].C1C[C@@H]2[C@H]1C[NH:3]2
product: C#CC[C@@H:1](O)[CH2:2][N:3]1C[C@H]2CC[C@H]21
bonds: broken N3-H4; formed C1-H4, C2-N3
reaction energy: -80 kJ/mol